Calculated reactions, lowest barriers found (gas phase, no zero-point energy; reactants and products apart; ±0.5 kcal/mol)

reaction, reaction energy, barrier (kcal/mol)
CCC#N.[SiH4]>>CC/C=N/[SiH3],-18.4,51.6
CCC#N.[SiH4]>>CCC(=N)[SiH3],-6.0,67.5
CCC#N.[SiH4]>>CC([SiH3])C#N.[H][H],+6.8,78.6
CCC#N.[SiH4]>>N#CCC[SiH3].[H][H],+7.5,81.8
CSCC#N.[SiH4]>>CSC/C=N/[SiH3],-22.4,49.4
CSCC#N.[SiH4]>>CSC([SiH3])C#N.[H][H],+5.0,76.6
N#CCB(O)O.[SiH4]>>N#CCB(O)O[SiH3].[H][H],-16.4,49.3
N#CCB(O)O.[SiH4]>>OB(O)C/C=N/[SiH3],-18.4,53.1
N#CCCC(=O)O.[SiH4]>>N#CCCC(O)O[SiH3],-25.0,40.5
N#CCCC(=O)O.[SiH4]>>N#CCCC(=O)O[SiH3].[H][H],-15.2,46.5
N#CCCC(=O)O.[SiH4]>>N#CCCC=O.O[SiH3],-12.8,48.4
N#CCCC(=O)O.[SiH4]>>O=C(O)CC/C=N/[SiH3],-21.3,51.4
N#CCCC(=O)O.[SiH4]>>OC1CC/C(=N/[SiH3])O1,-18.6,59.2